Lowest calculated barriers found (gas phase, electronic energies; reactants and products apart; closed-shell steps only)

CC(O)CC(=C=O)C=S

| product | reaction energy (kcal/mol) | barrier (kcal/mol) | kind |
|---|---|---|---|
| CC1CC(C=S)=C(O)O1 | -11 ± 1 | 40 ± 1 |  |
| C[C@@H]1CC(=C=O)[C@H](S)O1 | +4 ± 1 | 41 ± 1 |  |
| C[C@@H]1C[C@H](C=S)C(=O)O1 | -22 ± 1 | 51 ± 1 |  |
| C[C@@H]1C[C@@H](C=S)C(=O)O1 | -21 ± 1 | 52 ± 1 |  |
| C=C(C=O)C=S.CC=O | +23 ± 1 | 65 ± 1 | loss of acetaldehyde |
| C[C@@H](O)[C@H]1SC=C1C=O | +2 ± 1 | 70 ± 1 |  |
| CC1CC(=C=O)CSO1 | +9 ± 1 | 75 ± 1 |  |
| CC(=C=O)C=S.CC=O | +16 ± 1 | 93 ± 1 | loss of acetaldehyde |
| C.O=C=C(C=S)CC=O | +15 ± 1 | 96 ± 1 | loss of methane |

---

B[C@@H]1C(=S)[C@@H]2O[C@]12C

| product | reaction energy (kcal/mol) | barrier (kcal/mol) | kind |
|---|---|---|---|
| B/C=C(/C)OC=C=S | -5 ± 1 | 19 ± 1 |  |
| CC(=O)/C=C1\C2[BH2-][S+]12 | -34 ± 1 | 41 ± 2 |  |
| BC1=C(S)[C@@H]2O[C@]12C | +7 ± 1 | 55 ± 1 | [1,3] hydrogen shift |

---

CNN(C)C=S

| product | reaction energy (kcal/mol) | barrier (kcal/mol) | kind |
|---|---|---|---|
| C[N-]/[N+](C)=C\S | +30 ± 1 | 31 ± 1 | [1,4] hydrogen shift |
| C/N=C/S.C=N | +11 ± 1 | 50 ± 1 |  |
| CN1C(S)N1C | +25 ± 1 | 56 ± 1 |  |

---

C=CNC1COCOC1=O

| product | reaction energy (kcal/mol) | barrier (kcal/mol) | kind |
|---|---|---|---|
| C/C=[NH+]\C1=C([O-])OCOC1 | +14 ± 1 | 42 ± 1 | [1,4] hydrogen shift |
| N=CCOC1=CCOCO1 | +24 ± 1 | 56 ± 1 | [3,3] sigmatropic shift |
| C=CNC(C=O)COC=O | +5 ± 1 | 69 ± 1 |  |
| C=CNC1=C(O)OCOC1 | +18 ± 1 | 77 ± 1 | [1,3] hydrogen shift |
| C=CNC(=C=O)COCO | +34 ± 1 | 79 ± 1 |  |
| C=C/N=C/C(=O)OCOC | +15 ± 1 | 112 ± 1 |  |

---

BrCC1C=CS1.N#CCCNN

| product | reaction energy (kcal/mol) | barrier (kcal/mol) | kind |
|---|---|---|---|
| N=C(CCNN)C1C=C(CBr)S1 | -8 ± 1 | 43 ± 1 | addition |
| N#CCCN(N)[C@@H]1C[C@@H](CBr)S1 | -27 ± 1 | 46 ± 1 | addition |
| NNCC/C=N/C1C=C(CBr)S1 | 0 ± 1 | 52 ± 1 | addition |

---

NC#CN(O)CF

| product | reaction energy (kcal/mol) | barrier (kcal/mol) | kind |
|---|---|---|---|
| NC=C=[N+]([O-])CF | +4 ± 1 | 38 ± 1 | [1,4] hydrogen shift |
| NC(O)=C=NCF | -44 ± 1 | 40 ± 1 | [1,3] shift of a group |
| NC#C/N=C/F.O | -27 ± 1 | 45 ± 2 | loss of water |
| N[C]/C(O)=N/CF | -43 ± 1 | 45 ± 2 | [1,2] shift of a group |
| NC#CN(F)CO | +9 ± 1 | 58 ± 1 |  |
| N=C[C]N(O)CF | +5 ± 1 | 72 ± 1 | [1,2] hydrogen shift |

---

OC(=S)CCS.OC(Br)C(=S)Br

| product | reaction energy (kcal/mol) | barrier (kcal/mol) | kind |
|---|---|---|---|
| O=C(CCS)S[C@@](S)(Br)[C@@H](O)Br | -16 ± 1 | 11 ± 1 | addition |
| O=C(CCS)SS[C@@H](Br)[C@H](O)Br | -28 ± 1 | 21 ± 1 | addition |

---

C=CN(NC)B(C)CF

| product | reaction energy (kcal/mol) | barrier (kcal/mol) | kind |
|---|---|---|---|
| C/C=N/B(C)CF.C=N | 0 ± 1 | 51 ± 1 |  |
| CNN1B(C)CCC1F | -26 ± 1 | 88 ± 1 |  |